Computed reactions, easiest found (gas phase, electronic energies; reactants and products apart; closed-shell steps only; from a machine-learned potential, ±0.8 kcal/mol)

reaction, barrier, reaction energy (kcal/mol)
CC(=O)[C@@H]1SC[C@](C)(F)[C@H]1C -> C/C(O)=C/[C@H](C)[C@@](C)(F)C=S | 56 | 30
CC(=O)[C@@H]1SC[C@](C)(F)[C@H]1C -> CC(=O)[C@@H]1SC=C(C)[C@H]1C.F | 58 | 13
CC(=O)[C@@H]1SC[C@](C)(F)[C@H]1C -> CC(=O)C1SCC(C)=C1C.F | 59 | 12
CC(=O)[C@@H]1SC[C@](C)(F)[C@H]1C -> C/C(O)=C1\SC[C@](C)(F)[C@H]1C | 69 | 10
CC(=O)[C@@H]1SC[C@](C)(F)[C@H]1C -> C=C(O)[C@@H]1SC[C@](C)(F)[C@H]1C | 71 | 12
CC(=O)[C@@H]1SC[C@](C)(F)[C@H]1C -> C=C=O.C[C@H]1CSC[C@]1(C)F | 91 | 29
C=C(N)C(N)O.FC1[BH2-][OH+]1 -> N[C@@H](O)[C@@H](N)C[O+]1[BH2-][C@@H]1F | 54 | -12